Reactions found by calculation (gas phase, no zero-point energy; reactants and products apart; from a machine-learned potential, ±3 kJ/mol)

reactant: BC[C:2](OC)=[O:3].CC(S)NC[SH:1]
product: BC[C@:2](OC)([S:1]CN[C@H](C)S)[OH:3]
bonds: broken S1–H4; formed S1–C2, H4–O3
reaction energy: 25 kJ/mol
barrier: 182 kJ/mol

reactant: BC[C:2](OC)=[O:3].CC(NCS)[SH:1]
product: BC[C@:2](OC)([S:1][C@@H](C)NCS)[OH:3]
bonds: broken S1–H4; formed S1–C2, H4–O3
reaction energy: 21 kJ/mol
barrier: 184 kJ/mol

reactant: B[CH2:2][C:3](=O)OC.CC(NCS)[SH:1]
product: B[CH3:2].CO[C:3](=O)[S:1]C(C)NCS
bonds: broken S1–H4, C2–C3; formed S1–C3, H4–C2
reaction energy: 3 kJ/mol
barrier: 323 kJ/mol

reactant: C/C([S:3][NH:2][CH3:1])=[C:4](\C)S
product: CC(=[S:3])[CH:4](C)S.[CH2:1]=[NH:2]
bonds: broken C1–H5, N2–S3; formed C4–H5
reaction energy: 44 kJ/mol
barrier: 181 kJ/mol

reactant: CNS/[C:1](C)=C(/C)[SH:2]
product: CNS[CH:1](C)C(C)=[S:2]
bonds: broken S2–H3; formed C1–H3
reaction energy: -8 kJ/mol
barrier: 247 kJ/mol

reactant: CNS/C(C)=[C:1](/[CH3:2])[SH:3]
product: CNSC(C)=[C:1]=[S:3].[CH4:2]
bonds: broken C1–C2, S3–H4; formed C2–H4
reaction energy: 94 kJ/mol
barrier: 407 kJ/mol